Loss of water, calculated (electronic energies, gas phase; products apart; closed-shell steps only)

(reaction energy, barrier; kcal/mol)
- C=C1SNCN1O → C=C1N=CNS1.O: -34 ± 1, 47 ± 2
- CCC1=NCNC1O → CCC1=NCN=C1.O: 3 ± 1, 49 ± 1
- O=C1NCC(O)(O)N1 → O.O=C1N=C(O)CN1: 11 ± 1, 55 ± 1
- C=C(NOC)C(C)(O)NO → C=C(NOC)/C(C)=N\O.O: 5 ± 1, 56 ± 1
- CC(=O)[C@H](C)[C@H](N)O → CC(=O)C(C)C=N.O: 15 ± 1, 57 ± 1
- C=C(C)N(CC)CC(C)(N)O → C=C(N)CN(CC)C(=C)C.O: 17 ± 1, 58 ± 1
- N#C[C@]1(N)C[C@H]1O → C=CC(=N)C#N.O: 1 ± 1, 60 ± 1
- CCN(O)CC#CC(C)O → C/C=N\CC#CC(C)O.O: -21 ± 1, 65 ± 1
- CC[C@H](O)C[C@@H](S)Cl → C/C=C/CC(S)Cl.O: 13 ± 1, 71 ± 1
- CCN(O)CC#CC(C)O → CC=C=C=CN(O)CC.O: 16 ± 1, 71 ± 1
- C=CC(N/C=C/CCO)C(F)F → C=C/C=C/NC(C=C)C(F)F.O: 9 ± 1, 73 ± 1
- C[C@H](F)C[C@H](O)CF → CC(F)/C=C\CF.O: 19 ± 1, 75 ± 1
- C/C=C1\C(O)=NC1O → C/C=C1/C=NC1=O.O: 11 ± 1, 75 ± 1
- NC(N)(CCO)OCO → C=CC(N)(N)OCO.O: 14 ± 1, 78 ± 1
- C=CCN/C=C/CO → C=C=CNCC=C.O: 26 ± 1, 81 ± 1